Isomers by computed energy, kcal/mol (gas phase, no zero-point energy; best shapes found; machine-learned potential, ±0.8 kcal/mol)

C/C(=N/N)C1=CCCCC1O < C=C(NN)C1=CCCCC1O < C=C(/C=C/CCCC=O)NN
0.0, 11.8, 22.0